Isomers by computed energy, kcal/mol (gas phase, no zero-point energy; best shapes found; ±0.5 kcal/mol)

| isomer | energy |
|---|---|
| O=CO/C=C/Cl | 0.0 |
| O=CC(Cl)C=O | 2.7 |
| O=C1COC1Cl | 14.7 |
| O=C[C@@H]1O[C@H]1Cl | 20.5 |
| Cl[C@H]1O[C@@H]2O[C@@H]21 | 40.7 |

| isomer | energy |
|---|---|
| CC1=CCNC1=S | 0.0 |
| Cc1cc[nH]c1S | 1.0 |
| CC1C=CNC1=S | 5.0 |
| CC1=CC(N)C1=S | 35.9 |
| CC1(S)C=CC1=N | 39.0 |
| CC1=C[C@H]2N[C@@]12S | 71.7 |

| isomer | energy |
|---|---|
| CC(=O)NCC(C)CN | 0.0 |
| C[C@]1(O)C[C@H](CN)CN1 | 12.6 |
| CC(=O)CC(CN)CN | 14.5 |
| C/C(O)=C/C(CN)CN | 23.1 |

| isomer | energy |
|---|---|
| C=C1CC(C(C)=O)SS1 | 0.0 |
| CC1(O)CC(=S)CC1=S | 7.0 |
| C=C1C/C(=C(/C)O)SS1 | 10.0 |
| C=C1OC(C)(S)CC1=S | 12.9 |
| C=C(S)CC(=S)C(C)=O | 18.0 |